Calculated reaction path (gas phase, no zero-point energy; from a machine-learned potential, ±1.4 kcal/mol)

CCCC(=O)CN=S → CC/C=C(\[O-])C[NH+]=S ([1,4] hydrogen shift)

17
reactant, positions in Å
C 1.164 -1.803 -1.023
C -0.235 -1.637 -0.446
C -0.359 -0.410 0.441
C -0.287 0.890 -0.319
O -0.380 0.968 -1.520
C -0.066 2.172 0.486
N -0.664 2.087 1.806
S -1.637 3.240 2.233
H 1.234 -2.705 -1.628
H 1.428 -0.956 -1.656
H 1.905 -1.879 -0.225
H -0.962 -1.566 -1.256
H -0.496 -2.517 0.143
H -1.312 -0.396 0.978
H 0.405 -0.395 1.223
H -0.406 3.031 -0.096
H 1.017 2.236 0.641

17
transition state, 38 kcal/mol above the reactant
C 0.632 -2.062 -1.280
C -0.411 -1.403 -0.371
C 0.152 -0.227 0.360
C 0.252 1.073 -0.326
O 0.037 1.268 -1.501
C 0.308 2.184 0.723
N -0.711 1.664 1.670
S -2.187 2.317 1.627
H 0.204 -2.923 -1.790
H 0.979 -1.353 -2.029
H 1.491 -2.402 -0.702
H -1.257 -1.072 -0.974
H -0.779 -2.133 0.351
H -0.599 0.479 1.424
H 0.957 -0.428 1.068
H 0.012 3.140 0.302
H 1.266 2.239 1.233

17
product, 20 kcal/mol relative to the reactant
C 0.977 -1.995 -1.507
C -0.253 -1.548 -0.704
C 0.063 -0.417 0.197
C -0.153 0.945 -0.202
O -0.615 1.239 -1.301
C 0.151 2.021 0.832
N -0.833 1.916 1.897
S -2.295 2.636 1.844
H 0.725 -2.838 -2.147
H 1.334 -1.181 -2.135
H 1.788 -2.300 -0.845
H -1.038 -1.238 -1.393
H -0.620 -2.389 -0.113
H -0.669 1.213 2.602
H 0.584 -0.607 1.130
H 0.056 2.999 0.369
H 1.148 1.900 1.255

Changing bonds at start, saddle and product (Å; atoms numbered as listed): C3-H14 1.09, 1.48, 3.00; N7-H14 2.70, 1.22, 1.01


CC(C)N(C)C(=O)CN → CC(C)[NH+](C)C1([O-])CN1

23
reactant, positions in Å
C 1.448 -0.179 1.466
C 0.943 0.438 0.165
C 1.487 1.847 -0.028
N -0.518 0.425 0.103
C -1.245 1.421 0.871
C -1.227 -0.574 -0.492
O -2.449 -0.620 -0.467
C -0.445 -1.657 -1.244
N -1.273 -2.747 -1.718
H 1.090 -1.202 1.573
H 2.537 -0.190 1.487
H 1.101 0.395 2.325
H 1.304 -0.162 -0.667
H 1.086 2.300 -0.933
H 1.241 2.488 0.819
H 2.572 1.811 -0.112
H -1.130 2.413 0.437
H -0.891 1.446 1.902
H -2.293 1.147 0.859
H 0.051 -1.191 -2.098
H 0.344 -2.065 -0.612
H -1.622 -3.261 -0.921
H -2.103 -2.350 -2.143

23
transition state, 62 kcal/mol above the reactant
C 1.621 -0.438 1.571
C 1.033 0.192 0.322
C 1.198 1.700 0.289
N -0.402 -0.198 0.165
C -1.339 0.410 1.124
C -0.912 0.036 -1.286
O -1.532 1.054 -1.507
C -0.597 -1.148 -2.099
N -1.529 -1.894 -1.251
H 1.458 -1.515 1.588
H 2.694 -0.257 1.592
H 1.197 -0.005 2.477
H 1.524 -0.239 -0.551
H 0.703 2.134 -0.576
H 0.794 2.160 1.191
H 2.259 1.938 0.241
H -1.487 1.451 0.861
H -0.953 0.307 2.133
H -2.281 -0.122 1.019
H -0.881 -0.982 -3.138
H 0.431 -1.519 -2.056
H -0.560 -1.225 0.184
H -2.431 -1.905 -1.716

23
product, 54 kcal/mol relative to the reactant
C 1.771 -0.369 1.469
C 1.018 0.233 0.294
C 1.018 1.750 0.323
N -0.368 -0.322 0.233
C -1.331 0.259 1.186
C -1.007 -0.178 -1.243
O -1.337 0.998 -1.532
C -0.507 -1.287 -2.096
N -1.817 -1.411 -1.354
H 1.778 -1.459 1.429
H 2.804 -0.026 1.447
H 1.340 -0.058 2.419
H 1.476 -0.101 -0.637
H 0.399 2.143 -0.479
H 0.656 2.126 1.280
H 2.043 2.096 0.199
H -1.582 1.251 0.826
H -0.910 0.291 2.187
H -2.219 -0.365 1.167
H -0.551 -1.099 -3.159
H 0.243 -2.008 -1.787
H -0.328 -1.327 0.390
H -2.580 -1.202 -1.988

Bond lengths, start to saddle to product (Å; atoms in order): N9-H22 1.01, 1.86, 2.29; N4-H22 3.98, 1.04, 1.02; C6-N9 2.50, 2.03, 1.48